Isomers by computed energy, eV (gas phase, no zero-point energy; best shapes found)

| isomer | energy |
|---|---|
| N[C]C1=NCC(F)S1 | 0.00 |
| NC1=C=NCC(F)S1 | 0.55 ± 0.03 |
| NC#CN1CC(F)S1 | 1.51 ± 0.02 |
| [NH2+]=C=C=NCC(F)[S-] | 2.47 ± 0.09 |